Calculated reaction path (gas phase, electronic energies; from a machine-learned potential, ±0.6 kcal/mol)

COC1(C)ONCN1O → CC1=[N+]([O-])CNO1.CO (loss of methanol)

Reactant (Å):
C 1.50 -0.63 1.31
O 0.09 -0.43 1.28
C -0.48 0.39 0.26
C -1.71 1.02 0.86
O 0.42 1.36 -0.19
N 0.90 1.00 -1.52
C 0.47 -0.38 -1.68
N -0.80 -0.39 -0.95
O -1.19 -1.70 -0.61
H 1.77 -1.57 0.83
H 1.78 -0.67 2.36
H 2.02 0.19 0.83
H -2.20 1.62 0.11
H -1.42 1.63 1.71
H -2.38 0.23 1.20
H 0.30 1.56 -2.11
H 0.32 -0.60 -2.73
H 1.20 -1.06 -1.25
H -0.71 -1.89 0.22

Transition state (Å), 29.9 kcal/mol above it:
C 1.43 -0.92 1.36
O 0.04 -0.71 1.34
C -0.63 0.61 -0.03
C -1.73 1.04 0.86
O 0.31 1.49 -0.31
N 0.94 1.08 -1.58
C 0.50 -0.30 -1.74
N -0.77 -0.32 -1.00
O -1.14 -1.56 -0.52
H 1.70 -1.84 0.84
H 1.77 -1.00 2.40
H 1.97 -0.08 0.90
H -2.34 1.77 0.32
H -1.32 1.48 1.75
H -2.34 0.17 1.11
H 0.42 1.65 -2.24
H 0.36 -0.53 -2.79
H 1.20 -1.00 -1.28
H -0.51 -1.38 0.56

Product (Å), at +8.3 kcal/mol:
C 1.08 -1.65 1.86
O -0.30 -1.36 1.85
C -0.60 1.01 -0.39
C -1.54 1.28 0.71
O 0.24 1.99 -0.81
N 0.86 1.48 -2.04
C 0.74 0.04 -1.91
N -0.41 -0.12 -0.99
O -0.97 -1.27 -0.80
H 1.29 -2.64 1.45
H 1.41 -1.63 2.89
H 1.66 -0.92 1.30
H -2.08 2.20 0.53
H -1.00 1.35 1.65
H -2.23 0.44 0.78
H 0.21 1.80 -2.75
H 0.52 -0.43 -2.87
H 1.61 -0.41 -1.45
H -0.62 -1.50 0.94

Bond lengths, start to saddle to product (Å; atoms in order): O2–C3 1.42, 2.02, 3.27; O9–H19 0.97, 1.26, 1.79; O2–H19 1.98, 1.17, 0.97


C=CCC(=O)SC.[BH4-] → C=CCC=O.[BH3-]SC

Reactant (Å):
C 1.26 0.31 -0.30
C 0.70 -1.09 -0.35
O 0.93 -1.86 -1.25
S -0.28 -1.57 1.06
C -0.79 -3.18 0.45
C 0.80 1.16 0.84
C 1.58 1.46 1.88
H 0.93 0.78 -1.23
H 2.35 0.21 -0.31
H 0.08 -3.80 0.24
H -1.38 -3.06 -0.45
H -1.39 -3.64 1.24
H -0.21 1.54 0.76
H 1.22 2.09 2.69
H 2.60 1.10 1.95
B -1.61 1.95 -1.41
H -2.42 2.22 -2.29
H -0.51 2.43 -1.69
H -1.49 0.72 -1.32
H -1.99 2.40 -0.33

Transition state (Å), 23.9 kcal/mol above it:
C 1.69 0.49 -0.13
C 0.65 -0.42 -0.81
O 1.06 -1.36 -1.53
S -0.45 -1.10 0.87
C -1.04 -2.58 0.03
C 1.11 1.56 0.73
C 1.54 1.86 1.96
H 2.26 0.94 -0.95
H 2.37 -0.15 0.44
H -0.32 -2.78 -0.77
H -2.03 -2.43 -0.39
H -1.07 -3.42 0.73
H 0.28 2.11 0.31
H 1.06 2.64 2.54
H 2.34 1.31 2.43
B -2.16 0.79 -1.00
H -2.76 -0.23 -0.97
H -1.79 1.22 -2.05
H -0.17 0.23 -1.23
H -2.16 1.51 -0.05

Product (Å), at -17.5 kcal/mol:
C 2.04 0.40 -0.30
C 1.19 -0.59 -1.07
O 1.62 -1.68 -1.40
S -1.23 -0.86 0.82
C -1.66 -2.20 -0.32
C 1.28 1.33 0.59
C 1.74 1.77 1.76
H 2.54 0.98 -1.08
H 2.81 -0.15 0.24
H -1.28 -1.99 -1.32
H -2.74 -2.31 -0.38
H -1.21 -3.13 0.02
H 0.30 1.65 0.25
H 1.16 2.45 2.37
H 2.70 1.44 2.15
B -2.14 0.61 -0.07
H -3.32 0.30 -0.20
H -1.61 0.79 -1.16
H 0.21 -0.23 -1.40
H -2.00 1.58 0.65

Bond lengths, start to saddle to product (Å; atoms in order): C2–S4 1.78, 2.12, 3.08; B16–H19 1.23, 2.08, 2.83; C2–H19 3.01, 1.13, 1.10; S4–B16 4.50, 3.16, 1.94